Computed reactions, easiest found (electronic energies, gas phase; reactants and products apart; closed-shell steps only)

reaction, barrier, reaction energy (kcal/mol)
OB[C@@H]1O[C@@H](Br)[C@@H](CF)O1 >> C=C1O[C@H](BO)O[C@H]1Br.F  70.8 ± 0.7  +7.2 ± 0.7
OB[C@@H]1O[C@@H](Br)[C@@H](CF)O1 >> OB[C@@H](O)O[C@@H](Br)/C=C/F  77.3 ± 0.7  +7.6 ± 0.7
OB[C@@H]1O[C@@H](Br)[C@@H](CF)O1 >> OB[C@@H](O)O[C@@H](Br)/C=C\F  81.4 ± 0.7  +10.7 ± 0.7
OB[C@@H]1O[C@@H](Br)[C@@H](CF)O1 >> OB[C@H]1O[C@H](F)C[C@H](Br)O1  89.0 ± 0.7  -11.6 ± 0.7
OC(O)(O)S >> O=C(O)O.S  31.6 ± 0.4  -11.9 ± 0.3
OC(O)(O)S >> O.OC(O)=S  36.9 ± 0.4  -1.9 ± 0.4
OC(O)(O)S >> O.O=C(O)S  39.5 ± 0.4  -7.0 ± 0.3
C[C@@H](O)[C@@]1(OP)CS1 >> C[C@@H](O)[C@@H](C=S)OP  47.5 ± 0.6  +5.7 ± 0.6
CC[C@@H](N)[C@](O)(CC)C(C)C >> CC.CCC(N)C(=O)C(C)C  88.7 ± 0.8  +7.4 ± 0.8
CC[C@@H](N)[C@](O)(CC)C(C)C >> CC.CCC(O)(C=N)C(C)C  103.5 ± 0.8  +13.9 ± 0.8
CC[C@@H](N)[C@](O)(CC)C(C)C >> C/C=C/N.CCC(O)C(C)C  110.9 ± 0.8  +21.2 ± 0.8
C=CB(CCl)C(C)C(=O)F >> C=CB(F)CCl.CC=C=O  12.3 ± 0.7  +0.8 ± 0.7
C=CB(CCl)C(C)C(=O)F >> C=CBCCl.C=CC(=O)F  36.2 ± 0.7  +34.6 ± 0.7
C=CB(CCl)C(C)C(=O)F >> C=CB(CCl)C(C)=C=O.F  51.8 ± 0.7  +16.1 ± 0.7
C=CB(CCl)C(C)C(=O)F >> CC1=C(F)OC(C)B1CCl  63.6 ± 0.8  -0.5 ± 0.7
C[C@@]12CC=C[C@@H](CC1)O2 >> C=C/C=C\CCC(C)=O  56.7 ± 0.4  +14.7 ± 0.4
C[C@@]12CC=C[C@@H](CC1)O2 >> CC1=CC=CC(O)CC1  71.7 ± 0.4  +9.9 ± 0.4
C[C@@]12CC=C[C@@H](CC1)O2 >> C=CCC1CC=C(C)O1  82.4 ± 0.4  +16.9 ± 0.4
C[C@@]12CC=C[C@@H](CC1)O2 >> CC1=CCC(O)C=CC1  84.0 ± 0.4  +13.8 ± 0.4
C[C@@]12CC=C[C@@H](CC1)O2 >> CCC1C=CC=C(C)O1  102.6 ± 0.4  +9.5 ± 0.4
C[C@@]12CC=C[C@@H](CC1)O2 >> C=C1CC=CC(CC)O1  104.6 ± 0.4  +17.5 ± 0.4
C#CO[SiH2]C.COC(S)C#N >> C=C(O[SiH2]C)SC(C#N)OC  32.3 ± 0.8  -44.8 ± 0.8
C#CO[SiH2]C.COC(S)C#N >> C=C(N=C=C(S)OC)O[SiH2]C  36.3 ± 0.8  -20.2 ± 0.8
C#CO[SiH2]C.COC(S)C#N >> COC(C#N)SC[C]O[SiH2]C  38.3 ± 2.2  +2.7 ± 0.8
C#CO[SiH2]C.COC(S)C#N >> COC(S)=C=N/C=C/O[SiH2]C  44.6 ± 0.8  -16.1 ± 0.8
C=C[C@@]1(N)[C@H]2NN21 >> C/C=C(/N)C1N=N1  12.3 ± 0.5  -28.9 ± 0.5
C=C[C@@]1(N)[C@H]2NN21 >> C=C/C(N)=N/C=N  28.1 ± 2.1  -70.8 ± 0.5
C=C[C@@]1(N)[C@H]2NN21 >> C=C/C(N)=C/N=N  42.5 ± 0.5  -39.9 ± 0.5
C=C[C@@]1(N)[C@H]2NN21 >> C=CC1(N)[C-]2N[NH+]21  55.8 ± 0.5  +42.6 ± 0.5
C=C[C@@]1(N)[C@H]2NN21 >> C=CC(=N)C1NN1  58.7 ± 0.5  -22.8 ± 0.5